Calculated reaction energies (gas phase, electronic energies; relative to the pair in contact; products in contact; from a machine-learned potential, ±0.6 kcal/mol)

Start: CC(=O)C1CS1.C[O-]

| product | reaction energy (kcal/mol) | kind |
|---|---|---|
| C=C([O-])C1CS1.CO | -9.0 | hydrogen transfer between molecules |
| C/C([O-])=C1/CS1.CO | -3.1 | hydrogen transfer between molecules |
| COCC([S-])C(C)=O | -31.6 |  |